Computed reactions and their energies (gas phase, electronic energies; reactants and products apart; closed-shell steps only; from a machine-learned potential, ±0.6 kcal/mol)

# CC1=N[C@@](F)(C(=O)Br)[C@@H]2C[C@H]12

| product | reaction energy (kcal/mol) |
|---|---|
| C=C1CC(F)(C(=O)Br)N=C1C | -10.2 |
| CC1=C2C[C@H]2[C@@]2(F)N1[C@]2(O)Br | 77.1 |

# C=C(N)C=S.CCCP1N=NS1

| product | reaction energy (kcal/mol) |
|---|---|
| CCCP1SN2SC=C(N)CN21 | -8.6 |

# COC(C)(C)SPN

| product | reaction energy (kcal/mol) |
|---|---|
| CC(C)=S.COPN | 14.7 |
| COC(C)C.NP=S | 0.1 |
| COC(C)(C)S.N=P | 45.6 |
| C=C(C)SPN.CO | 19.1 |
| CC(C)=O.CSPN | 0.9 |

# C[C@@H]1CC(=O)[C@H](N)C1=N

| product | reaction energy (kcal/mol) |
|---|---|
| CC([C]N)CC(=O)C=N | 52.8 |

# CCCC(C)(CN)OC

| product | reaction energy (kcal/mol) |
|---|---|
| C=C(CN)CCC.CO | 17.1 |
| C=O.CCCC(C)CN | 11.5 |
| C=N.CCCC(C)OC | 21.5 |

# CCC1(C)CNC(C#CF)=N1

| product | reaction energy (kcal/mol) |
|---|---|
| C=C.CC1=NC(C#CF)NC1 | 36.0 |
| CC.CC1=NC(C#CF)=NC1 | 16.0 |
| C.CCC1=NC(C#CF)=NC1 | 13.7 |
| CCC1(C)C=[NH+]C(=C=CF)[N-]1 | 21.3 |

# OCON=C=CCCCF

| product | reaction energy (kcal/mol) |
|---|---|
| C=O.O=N/C=C/CCCF | 14.6 |
| C=O.ON=C=CCCCF | 18.2 |

# [SiH3]O[C@@H]1[C@H]2C=C(Cl)[C@H]21

| product | reaction energy (kcal/mol) |
|---|---|
| [SiH3]O[C@@H]1[C@H]2C=C[C@]21Cl | 4.8 |
| [SiH3]OC1C=CC(Cl)=C1 | -38.9 |
| [SiH3]O[C]C1C=C(Cl)C1 | 26.6 |
| [SiH3]O/C=C1\C=CC1Cl | -16.7 |
| [SiH3]O/C=C1\C=C(Cl)C1 | -18.5 |

# FC1(Cl)OC12CC2

| product | reaction energy (kcal/mol) |
|---|---|
| C=C(CCl)C(=O)F | -53.2 |
| O=C(F)C1(Cl)CC1 | -44.0 |
| O=C1CCC1(F)Cl | -34.1 |

# CCOC(=S)C1CSN1

| product | reaction energy (kcal/mol) |
|---|---|
| C=S.CCOC(=S)C=N | 10.9 |
| C=C.O=C(S)C1CSN1 | 17.1 |
| CCOC1=C(CS)NS1 | 13.6 |
| CCO/C(S)=C1/CSN1 | 15.3 |

# C=N[C@@H]1[C@@H](C=C=O)C[C@]1(C)N

| product | reaction energy (kcal/mol) |
|---|---|
| C/N=C/C(C=C=O)CC(C)=N | -9.4 |
| CC1(N)/C=N/CC(=O)/C=C\C1 | -10.2 |
| C[C@]12C[C@H](C=C=O)[C@H]1NCN2 | -9.2 |

# C=C=CCCl.CCSN[SiH3]

| product | reaction energy (kcal/mol) |
|---|---|
| CCSN[SiH2]C/C=C/CCl | -45.7 |
| CCSN[SiH2]/C(C)=C\CCl | -45.4 |
| CCS[NH+]([SiH3])C/[C-]=C/CCl | 45.3 |
| CCSN[SiH2]C=C=CCCl.[H][H] | -2.0 |